Lowest calculated barriers found (electronic energies, gas phase; products apart; closed-shell steps only)

reactant: CCC/C=C(/C)[SiH](F)Cl
product: C=C.C=C[C@@H](C)[Si@@H](F)Cl
barrier: 250 ± 3 kJ/mol
reaction energy: 117 ± 3 kJ/mol

reactant: CCC/C=C(/C)[SiH](F)Cl
product: C=C.C=C[C@@H](C)[Si@H](F)Cl
barrier: 250 ± 3 kJ/mol
reaction energy: 118 ± 3 kJ/mol

reactant: CCC/C=C(/C)[SiH](F)Cl
product: C=C/C(C)=[Si](/F)Cl.CC
barrier: 350 ± 9 kJ/mol
reaction energy: 212 ± 3 kJ/mol

reactant: CCC1C(N)(N)C1(N)N
product: CCCC(N)(N)C(=N)N
barrier: 194 ± 3 kJ/mol
reaction energy: -96 ± 3 kJ/mol

reactant: CCC1C(N)(N)C1(N)N
product: CCC1C(=N)C1(N)N.N
barrier: 270 ± 3 kJ/mol
reaction energy: 119 ± 3 kJ/mol

reactant: CN(C(=O)CCN)C1=CC1
product: CN(C1=CC1)/C(O)=C/CN
barrier: 215 ± 3 kJ/mol
reaction energy: 66 ± 3 kJ/mol

reactant: CN(C(=O)CCN)C1=CC1
product: C[N+](=C1CC1)/C([O-])=C/CN
barrier: 248 ± 3 kJ/mol
reaction energy: 104 ± 3 kJ/mol

reactant: CN(C(=O)CCN)C1=CC1
product: CNC1=CC1.NCC=C=O
barrier: 328 ± 3 kJ/mol
reaction energy: 165 ± 3 kJ/mol

reactant: CN(C(=O)CCN)C1=CC1
product: C=C=CN(C)C(=O)CCN
barrier: 341 ± 3 kJ/mol
reaction energy: -81 ± 3 kJ/mol

reactant: NC(Br)(OCS)C(S)S
product: Br.NC(OCS)=C(S)S
barrier: 70 ± 3 kJ/mol
reaction energy: 70 ± 3 kJ/mol

reactant: NC(Br)(OCS)C(S)S
product: C=S.NC(O)(Br)C(S)S
barrier: 191 ± 3 kJ/mol
reaction energy: 69 ± 3 kJ/mol

reactant: NC(Br)(OCS)C(S)S
product: NC(Br)(C=S)OCS.S
barrier: 199 ± 3 kJ/mol
reaction energy: 80 ± 3 kJ/mol

reactant: NC(Br)(OCS)C(S)S
product: N=C(Br)C(S)S.OCS
barrier: 235 ± 3 kJ/mol
reaction energy: 69 ± 3 kJ/mol